Calculated reactions (gas phase, no zero-point energy; products apart; machine-learned potential, ±0.02 eV)

CC(CN)CC([OH:1])=[S:2] → CC(CN)CC(=[O:1])[SH:2] ([1,3] hydrogen shift): broken O1–H3; formed S2–H3; ΔE -0.06 eV, activation energy 1.30 eV

C[CH:1]([CH2:2]N)[CH2:3]C(O)=[S:4] → C/[CH:1]=[CH:2]/N.OC(=[CH2:3])[SH:4] (fragmentation): broken C1–C3, C2–H5; formed S4–H5; ΔE 1.63 eV, activation energy 2.58 eV

CC(CN)[CH2:1][C:2](=S)[OH:3] → CC(CN)[CH3:1].S=[C:2]=[O:3] (fragmentation): broken C1–C2, O3–H4; formed C1–H4; ΔE -0.29 eV, activation energy 3.42 eV

CC(CN)[CH2:1][C:2](=S)[OH:3] → CC(CN)[CH:1]=[C:2]=S.[OH2:3] (loss of water): broken C1–H4, C2–O3; formed O3–H4; ΔE 1.39 eV, activation energy 3.49 eV

C[CH:1](CC(O)=S)[CH2:2][NH2:3] → C[CH2:1]CC(O)=S.[CH2:2]=[NH:3] (fragmentation): broken C1–C2, N3–H4; formed C1–H4; ΔE 1.05 eV, activation energy 4.63 eV

---

C=[C:1]=C(N)N=[CH2:2] → C=[C:1]1C(N)=N[CH2:2]1 (ring closure (ring of 4)): formed C1–C2; ΔE -0.83 eV, activation energy 0.99 eV

NC(=C=[CH2:1])N=[CH2:2] → N/C(C#[CH:1])=N/[CH3:2] ([1,5] hydrogen shift): broken C1–H3; formed C2–H3; ΔE -0.40 eV, activation energy 1.30 eV

C=[C:1]=C(N)N=[CH2:2] → C=[CH:1]/C(N)=N/[CH:2] ([1,4] hydrogen shift): broken C2–H3; formed C1–H3; ΔE 0.45 eV, activation energy 1.81 eV

N[C:2](=C=[CH2:1])[N:3]=[CH2:4] → N[C:2]#C[CH3:1].[N:3]#[CH:4] (loss of hydrogen cyanide): broken C2–N3, C4–H5; formed C1–H5; ΔE 0.20 eV, activation energy 1.95 eV

C=NC(=[C:1]=C)[NH2:2] → C=NC([CH:1]=C)=[NH:2] ([1,3] hydrogen shift): broken N2–H3; formed C1–H3; ΔE -0.91 eV, activation energy 2.01 eV

---

CC(C)=[C:3]([O:2]C#[CH:1])[NH:4]CCN → C(=[CH2:1])=[O:2].CC(C)=[C:3]=[N:4]CCN (loss of ketene): broken O2–C3, N4–H5; formed C1–H5; ΔE -0.50 eV, activation energy 1.01 eV

---

CCCC(/N=C\[CH2:2]CC=N)=[O:1] → CCC/C(=N/C=[CH:2]\CC=N)[OH:1] ([1,5] hydrogen shift): broken C2–H3; formed O1–H3; ΔE 0.33 eV, activation energy 1.62 eV